Calculated reactions, lowest barriers found (electronic energies, gas phase; products in contact)

Start: CC(N)([O-])CCF

| product | barrier (kJ/mol) | reaction energy (kJ/mol) |
|---|---|---|
| C=C.CC(N)=O.[F-] | 122 ± 2 | -116 ± 2 |
| C.N=C([O-])CCF | 147 ± 2 | -70 ± 2 |
| [CH2-]C(N)(O)CCF | 177 ± 2 | 118 ± 2 |
| C=CC(C)(N)O.[F-] | 177 ± 2 | -85 ± 2 |

* * *

Start: [O-]CCC(Cl)c1ccncc1

| product | barrier (kJ/mol) | reaction energy (kJ/mol) |
|---|---|---|
| OCCC(Cl)=C1C=C[N-]C=C1 | 37 ± 3 | -21 ± 3 |
| OCCC(Cl)C1=C=C[N-]C=C1 | 46 ± 3 | 41 ± 3 |
| [Cl-].c1cc(C2CCO2)ccn1 | 52 ± 3 | -91 ± 3 |
| C=Cc1ccncc1.C=O.[Cl-] | 65 ± 3 | -82 ± 3 |
| Cl[C@@H]1CCO[C@H]2C=C1C=C[N-]2 | 135 ± 3 | 130 ± 3 |
| O[CH-]CC(Cl)c1ccncc1 | 241 ± 3 | 144 ± 3 |

* * *

Start: C1CN2OSC2C[SiH2]1

| product | barrier (kJ/mol) | reaction energy (kJ/mol) |
|---|---|---|
| O=S1C2C[SiH2]CCN21 | 89 ± 9 | -169 ± 2 |